Reactions found by calculation (electronic energies, gas phase; products apart, ions in contact; machine-learned potential, ±3 kJ/mol)

C[NH:1]CCC(Cl)(Cl)[CH:2]=[O:3]>>C[N:1]1CCC(Cl)(Cl)[CH:2]1[OH:3]
broken N1–H4; formed N1–C2, O3–H4
ΔE = -38 kJ/mol   barrier 103 kJ/mol

CNC[CH2:1][C:2](Cl)(C=O)[Cl:3]>>CNC/[CH:1]=[C:2](\Cl)C=O.[ClH:3]
broken C1–H4, C2–Cl3; formed Cl3–H4
ΔE = 58 kJ/mol   barrier 248 kJ/mol

CNC[CH2:1][C:2](Cl)(C=O)[Cl:3]>>CNC/[CH:1]=[C:2](/Cl)C=O.[ClH:3]
broken C1–H4, C2–Cl3; formed Cl3–H4
ΔE = 73 kJ/mol   barrier 250 kJ/mol

CN[CH2:1][CH2:2][C:3](Cl)(C=O)[Cl:4]>>C[NH+]=[CH2:1].O=C[C:3](Cl)=[CH2:2].[Cl-:4]
broken C1–C2, C3–Cl4
ΔE = 76 kJ/mol   barrier 298 kJ/mol